Calculated relative energies of isomers, kcal/mol (gas phase, no zero-point energy; best shapes found; machine-learned potential, ±0.7 kcal/mol)

C#Cc1cc(CC=C)n[nH]1 < C#Cc1cc(C2CC2)n[nH]1 < C#Cc1cc(C2CC2)[nH]n1
0.0, 4.6, 6.1